Isomers, calculated energies in kcal/mol (gas phase, no zero-point energy; best shapes found; machine-learned potential, ±0.6 kcal/mol)

CCC1(O)COCS1 < CC1(CO)COCS1 < CC1(S)COCOC1 < C/C(=C/O)COCS < C/C(=C/OCS)CO
0.0, 2.6, 9.2, 17.9, 23.3

---

COC(=O)/C=N/OC(C)=O < C=C(O)O/N=C/C(=O)OC < COC(O)=C=NOC(C)=O
0.0, 21.3, 43.6